Calculated relative energies of isomers, kJ/mol (gas phase, electronic energies; best shapes found; machine-learned potential, ±2 kJ/mol)

CC1([SiH3])CCOC1 < C=CC(C)([SiH3])CO < C[C@@H]1OC[C@@]1(C)[SiH3] < C[C@@H]1[SiH2][C@]1(C)CO
0, 33, 62, 71

N=C1CCCOC1=O < N=C(C=O)CCC=O < O=C=C1CCCON1 < O=C=C1CCC[NH+]1[O-] < C=CCONC#CO
0, 74, 264, 340, 486